Computed reactions, easiest found (gas phase, no zero-point energy; reactants and products apart; from a machine-learned potential)

CC[C@H]1C(=S)C(=O)C[C@@H]1C
→ C=C.CC1C=C(S)C(=O)C1: barrier 45.8 ± 0.8 kcal/mol   ΔE 18.6 ± 0.7 kcal/mol
→ CCC1=C(S)C(=O)CC1C: barrier 61.7 ± 0.8 kcal/mol   ΔE -12.0 ± 0.7 kcal/mol
→ CC/C=C(\C)CC(=O)C=S: barrier 63.2 ± 0.7 kcal/mol   ΔE 20.1 ± 0.7 kcal/mol
→ CC[C@H]1C(=S)C(O)=C[C@@H]1C: barrier 74.6 ± 0.7 kcal/mol   ΔE -5.0 ± 0.7 kcal/mol
C=C(Br)/N=C(\CC)CN
→ CCC1(CN)CC(Br)=N1: barrier 39.6 ± 0.6 kcal/mol   ΔE 0.2 ± 0.6 kcal/mol
→ C/C=C(CN)\N=C(/C)Br: barrier 42.4 ± 0.6 kcal/mol   ΔE -4.0 ± 0.6 kcal/mol
→ C=C(Br)NC(C=N)CC: barrier 46.2 ± 0.6 kcal/mol   ΔE -0.8 ± 0.6 kcal/mol
→ Br.C=C=N/C(=C\N)CC: barrier 48.3 ± 0.6 kcal/mol   ΔE 18.6 ± 0.7 kcal/mol
→ C=C(Br)N/C(=C/N)CC: barrier 65.1 ± 0.6 kcal/mol   ΔE 2.5 ± 0.6 kcal/mol
→ CCC1(/N=C(\C)Br)CN1: barrier 67.2 ± 0.6 kcal/mol   ΔE 8.1 ± 0.6 kcal/mol
→ C=C(CN)/N=C(/Br)CC: barrier 74.2 ± 0.7 kcal/mol   ΔE -1.7 ± 0.6 kcal/mol
CCNCCCC12[CH-][S+]1O2
→ CCN1CCCC12CSO2: barrier 47.0 ± 0.7 kcal/mol   ΔE -19.2 ± 0.7 kcal/mol
C[C@]1(S)C[C@H]1Br.NC1=NCS[C]1
→ C[C@]1(S[C@H]2SCN=C2N)C[C@H]1Br: barrier -2.2 ± 0.8 kcal/mol   ΔE -57.6 ± 0.8 kcal/mol
→ C[C@]1(S)C[C@]1(Br)[C@H]1SCN=C1N: barrier 18.3 ± 0.8 kcal/mol   ΔE -59.0 ± 0.8 kcal/mol
→ C[C@]1(S)C[C@@H](Br)[C@]12SCN=C2N: barrier 35.3 ± 0.8 kcal/mol   ΔE -67.7 ± 0.8 kcal/mol
O=C(C/C=C/Cl)C(Br)CO
→ C=O.O/C(=C/Br)C/C=C/Cl: barrier 43.5 ± 0.7 kcal/mol   ΔE 33.6 ± 0.7 kcal/mol
→ O[C@]1(C/C=C/Cl)OC[C@H]1Br: barrier 54.0 ± 0.7 kcal/mol   ΔE 13.9 ± 0.7 kcal/mol
→ O[C@]1(C/C=C/Cl)OC[C@@H]1Br: barrier 54.7 ± 0.7 kcal/mol   ΔE 12.8 ± 0.7 kcal/mol
→ OC[C@H](Br)[C@@H]1C=C[C@H](Cl)O1: barrier 63.0 ± 0.7 kcal/mol   ΔE -0.9 ± 0.7 kcal/mol
→ Br.O=C(/C=C/O)C/C=C/Cl: barrier 65.9 ± 2.1 kcal/mol   ΔE 14.2 ± 0.7 kcal/mol
→ OC/C(Br)=C(\O)C/C=C/Cl: barrier 71.7 ± 0.7 kcal/mol   ΔE 10.0 ± 0.7 kcal/mol
CC1(F)OS1.NC(O)(O)C=S
→ CC(=O)F.OC(O)(C=S)[NH2+][S-]: barrier 35.1 ± 2.2 kcal/mol   ΔE -14.6 ± 0.8 kcal/mol